Computed reactions and their energies (gas phase, no zero-point energy; products apart; closed-shell steps only; machine-learned potential, ±0.03 eV)

{"reactant": "C=C(CN)C(C)C=O", "reactions_ev": [{"product": "C=C1CN[C@@H](O)[C@@H]1C", "reaction_energy": -0.27}, {"product": "CC1=C(CN)COC1", "reaction_energy": 0.02}, {"product": "CC1COC/C1=C/N", "reaction_energy": -0.05}, {"product": "C=C(CN)/C(C)=C\\O", "reaction_energy": 0.22, "type": "[1,3] hydrogen shift"}, {"product": "C=C(CN)/C(C)=C/O", "reaction_energy": 0.19, "type": "[1,3] hydrogen shift"}, {"product": "C#CCN.C/C=C\\O", "reaction_energy": 1.98}]}


{"reactant": "CSC1(C)CCCC1(C)C", "reactions_ev": [{"product": "CC1=CCCC1(C)C.CS", "reaction_energy": 0.76, "type": "loss of methanethiol"}, {"product": "C.CC1(C)[C@@H]2CC[C@@]1(C)S2", "reaction_energy": 0.87, "type": "loss of methane"}]}


{"reactant": "C=C(NC)[C@@H](S)N[C@H](C)CO", "reactions_ev": [{"product": "C=C(NC)[C@@H]([S-])[NH2+][C@H](C)CO", "reaction_energy": 0.59, "type": "[1,3] hydrogen shift"}, {"product": "CN[C@@]1(C)S[C@H]1N[C@H](C)CO", "reaction_energy": -0.13}, {"product": "C=CNC.CC(CO)NC=S", "reaction_energy": 0.37}, {"product": "C=C(NC)C(N)S.C=CCO", "reaction_energy": 1.02}, {"product": "C=C(NC)C(S)/N=C\\C.CO", "reaction_energy": 1.04, "type": "loss of methanol"}]}